Calculated relative energies of isomers, kJ/mol (gas phase, electronic energies; best shapes found; from a machine-learned potential, ±2 kJ/mol)

OC(=S)C(F)C1CC1  0
O=CC(F)(S)C1CC1  30
O[C@@H]1S[C@@]1(F)C1CC1  42